Computed reactions, easiest found (electronic energies, gas phase; products apart; closed-shell steps only; ±0.03 eV)

**C[C@@H]1C[C@@H](CCl)C(=O)N1**
→ C[C@@H]1C[C@@H](CCl)C(O)=N1: reaction energy 0.55 eV, Ea = 2.30 eV  ([1,3] hydrogen shift)
→ C=CCC(CCl)C(=N)O: reaction energy 1.25 eV, Ea = 3.35 eV
→ CC1CC(CCl)=C(O)N1: reaction energy 1.12 eV, Ea = 3.43 eV  ([1,3] hydrogen shift)
→ C=CCC(CCl)C(N)=O: reaction energy 0.70 eV, Ea = 3.79 eV
→ CC(=N)CC(C=O)CCl: reaction energy 1.25 eV, Ea = 3.83 eV
→ C/C=C/C(CCl)C(=N)O: reaction energy 1.17 eV, Ea = 4.11 eV

* * *

**O=CNNCO**
→ O/C=[NH+]\[N-]CO: reaction energy 1.26 eV, Ea = 1.35 eV  ([1,4] hydrogen shift)
→ C=O.NNC=O: reaction energy 0.78 eV, Ea = 2.07 eV  (loss of formaldehyde)
→ C=NNC=O.O: reaction energy 0.34 eV, Ea = 2.18 eV  (loss of water)
→ O/C=N/NCO: reaction energy 0.40 eV, Ea = 2.38 eV  ([1,3] hydrogen shift)
→ N=CO.N=CO: reaction energy -0.34 eV, Ea = 2.52 eV
→ O=CNNC=O.[H][H]: reaction energy 0.59 eV, Ea = 3.75 eV  (loss of hydrogen)

* * *

**NC(=O)CC(=O)CC(=O)OO**
→ C=C(O)CC(=O)OO.N=C=O: reaction energy 1.09 eV, Ea = 1.99 eV  (loss of isocyanic acid)
→ N=C(O)CC(=O)CC(=O)OO: reaction energy 0.59 eV, Ea = 2.04 eV  ([1,3] hydrogen shift)
→ CC(=O)CC(=O)OO.N=C=O: reaction energy 0.69 eV, Ea = 3.63 eV  (loss of isocyanic acid)